Easiest reactions found, calculated (electronic energies, gas phase; products apart; closed-shell steps only; from a machine-learned potential)

reaction, barrier, reaction energy (kJ/mol)
BC1(N(C)C)C[SiH2]CSC1=O>>C[NH+](C)[C@@]12[BH2-][C@@H]1[SiH2]CSC2=O  190 ± 3  17 ± 3
BC1(N(C)C)C[SiH2]CSC1=O>>BC(C=O)(C[SiH2]C=S)N(C)C  270 ± 3  128 ± 3
C/N=N/[C@@](C)(SC)[Si@H](C)O>>C=S.CN/N=C(\C)[SiH](C)O  155 ± 3  100 ± 3
C/N=N/[C@@](C)(SC)[Si@H](C)O>>C=NN[C@@](C)(SC)[Si@H](C)O  268 ± 3  6 ± 3
NCC1=C(Cl)CCCC1>>Cl.NCC1=C=CCCC1  328 ± 3  248 ± 3
NCC1=C(Cl)CCCC1>>Cl[C@@H]1CCCC[C@]12CN2  346 ± 3  37 ± 3
NCC1=C(Cl)CCCC1>>NC[C@@H]1C[C@@H]2CC[C@]12Cl  365 ± 9  126 ± 3
NCC1=C(Cl)CCCC1>>C=CCC(Cl)C(=C)CN  388 ± 3  102 ± 3
NCC1=C(Cl)CCCC1>>C=N.ClC1=CCCCC1  436 ± 3  101 ± 3